Calculated barriers (electronic energies, gas phase; relative to the pair in contact; machine-learned potential, ±2 kJ/mol)

C=[N+]([O-])[O-].OCCBr
  C=[N+]([O-])OCCO.[Br-]   barrier 73 kJ/mol
  C[N+](=O)[O-].OC[CH-]Br   barrier 178 kJ/mol
  O=[N+]([O-])CCCBr.[OH-]   barrier 231 kJ/mol
  C=[N+]([O-])OCCBr.[OH-]   barrier 299 kJ/mol